Calculated reactions, lowest barriers found (gas phase, electronic energies; products apart)

reaction, barrier, reaction energy (kcal/mol)
C[C@H](O)C[C@@](C)(O)Cl -> CC(=O)CC(C)O.Cl | 35 ± 1 | +9 ± 1
C[C@H](O)C[C@@](C)(O)Cl -> C=C(O)CC(C)O.Cl | 41 ± 1 | +22 ± 1
C[C@H](O)C[C@@](C)(O)Cl -> C[C@H](O)C(Cl)[C@H](C)O | 67 ± 1 | +6 ± 1
C[C@H](O)C[C@@](C)(O)Cl -> C/C=C/C(C)(O)Cl.O | 69 ± 1 | +18 ± 1
C[C@H](O)C[C@@](C)(O)Cl -> C=C(Cl)CC(C)O.O | 75 ± 1 | +21 ± 1
NCc1ccc(C(F)(F)F)[nH]1 -> NCC1C=CC(C(F)(F)F)=N1 | 51 ± 1 | +18 ± 1
NCc1ccc(C(F)(F)F)[nH]1 -> FC(F)(F)[C@H]1C=C[C@@]2(CN2)N1 | 84 ± 1 | +35 ± 1
NCc1ccc(C(F)(F)F)[nH]1 -> N=C(/C=C\C=C\N)C(F)(F)F | 98 ± 1 | +25 ± 1
C=Cc1ccc[nH]1 -> C=CC1=NCC=C1 | 49 ± 1 | +14 ± 1
C=Cc1ccc[nH]1 -> C=CC1C=CC=N1 | 51 ± 1 | +21 ± 1
C=Cc1ccc[nH]1 -> C/C=C1/C=CC=N1 | 53 ± 1 | +9 ± 1
C=Cc1ccc[nH]1 -> C=C=C1C=CCN1 | 102 ± 1 | +39 ± 1
C=Cc1ccc[nH]1 -> C1=CC2(C=C2)NC1 | 104 ± 1 | +62 ± 1
NC1(O)O[SiH2]C1=O -> NC(=O)C(=O)[SiH2]O | 13 ± 1 | -35 ± 1
NC1(O)O[SiH2]C1=O -> N=C(O)C(=O)[SiH2]O | 14 ± 1 | -25 ± 1
NC1(O)O[SiH2]C1=O -> N[SiH2]C(=O)C(=O)O | 30 ± 1 | -16 ± 1
NC1=C=C[C@H]2C[C@@H]1O2 -> NC#C/C=C\CC=O | 22 ± 1 | -38 ± 1
NC1=C=C[C@H]2C[C@@H]1O2 -> N=C1C=C[C@H]2C[C@@H]1O2 | 22 ± 1 | -51 ± 1
NC1=C=C[C@H]2C[C@@H]1O2 -> C#C/C(N)=C\CC=O | 25 ± 1 | -40 ± 1
NC1=C=C[C@H]2C[C@@H]1O2 -> C=CC(N)=C=CC=O | 51 ± 1 | -43 ± 1
Br/C=C1\N=CNO1 -> N=CN1C(=O)C1Br | 28 ± 2 | -13 ± 1
Br/C=C1\N=CNO1 -> BrCc1ncno1 | 69 ± 1 | -33 ± 1
Br/C=C1\N=CNO1 -> Br/C=C1\N[C]NO1 | 70 ± 1 | +16 ± 1
C#C[C@H]1C=C(N)[C@]1(C)Cl -> C#C/C=C/C(N)=C(\C)Cl | 30 ± 1 | -8 ± 1
C#C[C@H]1C=C(N)[C@]1(C)Cl -> C#C[C@H]1[C@@H]2[C@@]1(C)[C@@]2(N)Cl | 40 ± 1 | +20 ± 1
C#C[C@H]1C=C(N)[C@]1(C)Cl -> C=C=C/C=C(/N)C(=C)Cl | 47 ± 1 | -4 ± 1
C#C[C@H]1C=C(N)[C@]1(C)Cl -> C=C1[C@H]2C(=N)[C@](C)(Cl)[C@@H]12 | 66 ± 1 | +3 ± 1
Clc1ccc[nH]1 -> ClC1=NCC=C1 | 48 ± 1 | +10 ± 1
Clc1ccc[nH]1 -> ClC1C=CC=N1 | 52 ± 1 | +16 ± 1
Clc1ccc[nH]1 -> ClC1=CC[C]N1 | 65 ± 1 | +49 ± 1